Lowest calculated barriers found (gas phase, no zero-point energy; reactants and products apart; closed-shell steps only)

Reactant: Cc1ccoc1C.N=CC1CO1
Product: C=C1C=CO[C@]1(C)NC[C@H]1CO1
Reaction energy: -12 ± 4 kJ/mol
Barrier: 188 ± 4 kJ/mol

Reactant: Cc1ccoc1C.N=CC1CO1
Product: C[C@H]1C=CO[C@]1(C)/N=C\[C@H]1CO1
Reaction energy: -3 ± 4 kJ/mol
Barrier: 228 ± 4 kJ/mol

Reactant: Cc1ccoc1C.N=CC1CO1
Product: CC1=C(C)[C@H](/N=C/[C@H]2CO2)CO1
Reaction energy: -20 ± 4 kJ/mol
Barrier: 236 ± 4 kJ/mol

Reactant: Cc1ccoc1C.N=CC1CO1
Product: CC1=CCO[C@]1(C)[C@H]1O[C@@H]1C=N
Reaction energy: -33 ± 4 kJ/mol
Barrier: 268 ± 4 kJ/mol

---

Reactant: C=C=C(C=C)CN=C
Product: C=CC#CCCN=C
Reaction energy: -4 ± 2 kJ/mol
Barrier: 137 ± 2 kJ/mol

Reactant: C=C=C(C=C)CN=C
Product: C#N.C=CC(=C)C=C
Reaction energy: -46 ± 2 kJ/mol
Barrier: 172 ± 2 kJ/mol

Reactant: C=C=C(C=C)CN=C
Product: C#C/C(=C\C)CN=C
Reaction energy: -4 ± 2 kJ/mol
Barrier: 207 ± 2 kJ/mol

Reactant: C=C=C(C=C)CN=C
Product: C=C=C1CNCC1=C
Reaction energy: -56 ± 2 kJ/mol
Barrier: 312 ± 9 kJ/mol

---

Reactant: FC/N=C\Br.FC1=CONC1
Product: F/C=N/[C@H](Br)[C@]1(F)CNOC1
Reaction energy: -153 ± 3 kJ/mol
Barrier: 112 ± 3 kJ/mol

Reactant: FC/N=C\Br.FC1=CONC1
Product: FC/N=C\[C@]1(F)CNO[C@@H]1Br
Reaction energy: -114 ± 3 kJ/mol
Barrier: 115 ± 3 kJ/mol

Reactant: FC/N=C\Br.FC1=CONC1
Product: F/C=N/[C@H](Br)[C@@]1(F)CNOC1
Reaction energy: -154 ± 3 kJ/mol
Barrier: 118 ± 3 kJ/mol

Reactant: FC/N=C\Br.FC1=CONC1
Product: F/C=N/[C@H](Br)[C@H]1ONC[C@@H]1F
Reaction energy: -156 ± 3 kJ/mol
Barrier: 122 ± 3 kJ/mol

Reactant: FC/N=C\Br.FC1=CONC1
Product: FCN[C@H](Br)[C@H]1ONC=C1F
Reaction energy: -110 ± 3 kJ/mol
Barrier: 159 ± 3 kJ/mol

Reactant: FC/N=C\Br.FC1=CONC1
Product: FCN(CBr)C1ONC=C1F
Reaction energy: -96 ± 3 kJ/mol
Barrier: 185 ± 3 kJ/mol

---

Reactant: COC1NCON1P
Product: COC(N=P)NCO
Reaction energy: -95 ± 2 kJ/mol
Barrier: 194 ± 2 kJ/mol

Reactant: COC1NCON1P
Product: C=O.COC(=N)NP
Reaction energy: -124 ± 2 kJ/mol
Barrier: 275 ± 2 kJ/mol

Reactant: COC1NCON1P
Product: C=NC(OC)N(O)P
Reaction energy: 41 ± 2 kJ/mol
Barrier: 283 ± 2 kJ/mol

Reactant: COC1NCON1P
Product: CNCON(P)C=O
Reaction energy: -36 ± 2 kJ/mol
Barrier: 318 ± 2 kJ/mol

---

Reactant: CC1=C/C(=C(\C)F)CCN1O
Product: C=C.CC(F)=C=C/C(C)=N/O
Reaction energy: 204 ± 3 kJ/mol
Barrier: 316 ± 3 kJ/mol

Reactant: CC1=C/C(=C(\C)F)CCN1O
Product: C=C(F)C1=CC(C)N(O)CC1
Reaction energy: 22 ± 3 kJ/mol
Barrier: 347 ± 3 kJ/mol

---

Reactant: CN(C)COC(C)(O)O
Product: CC(=O)O.CN(C)CO
Reaction energy: 10 ± 3 kJ/mol
Barrier: 176 ± 3 kJ/mol

Reactant: CN(C)COC(C)(O)O
Product: CC(=O)OCN(C)C.O
Reaction energy: -5 ± 3 kJ/mol
Barrier: 181 ± 3 kJ/mol

Reactant: CN(C)COC(C)(O)O
Product: C.CN(C)COC(=O)O
Reaction energy: -22 ± 3 kJ/mol
Barrier: 354 ± 3 kJ/mol